Easiest calculated reactions found for O=C1C=C(S)C(=O)O1, by partner (gas phase, no zero-point energy; relative to separate molecules; products in contact; from a machine-learned potential, ±0.8 kcal/mol)

- phosphaethene → CPC1C(=O)OC(=O)C1=S (barrier 13.6 kcal/mol, reaction energy -23.8 kcal/mol)
- hydrazoic acid → O=C1OC(=O)[C@@]2(S)N=NN[C@@H]12 (barrier 22.4 kcal/mol, reaction energy -12.2 kcal/mol)
- hydrogen fluoride → O=C(F)/C=C(/S)C(=O)O (barrier 37.8 kcal/mol, reaction energy 0.8 kcal/mol)
- 1-methoxybutadiene → CO/C=C/[C@@H](C)[C@@H]1C(=O)OC(=O)C1=S (barrier 15.2 kcal/mol, reaction energy -15.9 kcal/mol)
- formic acid → O=COC1(O)OC(=O)C=C1S (barrier 17.7 kcal/mol, reaction energy 0.6 kcal/mol)
- nitric acid → O=C1OC(O)(O[N+](=O)[O-])C=C1S (barrier 16.4 kcal/mol, reaction energy 1.5 kcal/mol)
- pyrrole → C1=CC[NH+]=C1.O=C1C=C([S-])C(=O)O1 (barrier 19.7 kcal/mol, reaction energy 9.1 kcal/mol)
- hydrogen chloride → O=C1OC(O)(Cl)C=C1S (barrier 27.9 kcal/mol, reaction energy 2.5 kcal/mol)
- cyclopentadiene → O=C1OC(=O)[C@]2(S)[C@@H]3C=C[C@@H](C3)[C@H]12 (barrier 13.9 kcal/mol, reaction energy -25.7 kcal/mol)
- furan → O=C1OC(=O)[C@]2(S)[C@@H]3C=C[C@@H](O3)[C@H]12 (barrier 19.5 kcal/mol, reaction energy -6.9 kcal/mol)
- methylborane → CBOC1OC(=O)C=C1S (barrier 7.1 kcal/mol, reaction energy -45.2 kcal/mol)
- ethanol → CCOC1(O)OC(=O)C=C1S (barrier 34.7 kcal/mol, reaction energy -7.2 kcal/mol)
- isoprene → CC1=CC[C@@H]2C(=O)OC(=O)[C@]2(S)C1 (barrier 18.9 kcal/mol, reaction energy -39.7 kcal/mol)